Calculated reactions (electronic energies, gas phase; reactants and products apart; machine-learned potential)

C1[C@@H]2[BH:4][C@H:5]12.O=[C:1]1[S:2][S:3]1 → C1[C@@H]2[BH:4][S:3][C@H:5]12.O=[C:1]=[S:2] (exchange): broken C1–S3, S2–S3, B4–C5; formed S3–B4, S3–C5; barrier -3.4 ± 0.6 kcal/mol, energy change -60.1 ± 0.6 kcal/mol

CC([CH:2]1CS[CH2:1][S:3]1)=[CH2:4] → CC(=[CH:2]CS[CH:1]=[S:3])[CH3:4] (rearrangement): broken C1–H5, C2–S3; formed C4–H5; barrier 43.2 ± 0.6 kcal/mol, energy change 8.1 ± 0.6 kcal/mol

C=C(C)[CH:2]1[CH2:1]SC[S:3]1 → C=C(C)/[CH:2]=[CH:1]/SC[SH:3] (rearrangement): broken C1–H4, C2–S3; formed S3–H4; barrier 65.6 ± 2.1 kcal/mol, energy change 15.4 ± 0.6 kcal/mol

C[C:3]([CH:1]1CSC[S:2]1)=[CH2:4] → C[C@:3]12[C@@H:1](CSC[S:2]1)[CH2:4]2 (rearrangement): broken C1–S2; formed C1–C4, S2–C3; barrier 76.9 ± 2.1 kcal/mol, energy change 28.5 ± 0.6 kcal/mol